Calculated reactions (gas phase, electronic energies; relative to separate molecules; from a machine-learned potential)

{"reactant": "C/C=C(\\OCC)C(=O)CC", "reactions_kj_mol": [{"product": "C=C.CCC(=O)C(=O)CC", "barrier": 192, "error": 2, "type": "loss of ethylene"}]}

* * *

{"reactant": "C1=CN=CCN=1.ON1CCC1Cl", "reactions_kj_mol": [{"product": "ON1[C@@H](C2=NCCN=C2)C[C@@H]1Cl", "barrier": 155, "error": 10, "type": "addition"}]}

* * *

{"reactant": "CC(C)OC#CF", "reactions_kj_mol": [{"product": "C=CC.O=C=CF", "barrier": 135, "error": 2, "type": "loss of propene"}, {"product": "C=CC.OC#CF", "barrier": 249, "error": 2, "type": "loss of propene"}, {"product": "C/C=[O+]/[C-]=C(\\C)F", "barrier": 307, "error": 2, "type": "[1,4] shift of a group"}]}